Calculated reactions, lowest barriers found (electronic energies, gas phase; reactants and products apart; closed-shell steps only)

reaction, reaction energy, barrier (kJ/mol)
C=C(N)C1(SC)CCCN1>>C=C(N)C1=NCCC1.CS,34 ± 3,172 ± 3
C=C(N)C1(SC)CCCN1>>CSC(C)(N)C1=NCCC1,-33 ± 3,249 ± 3
C=C(N)C1(SC)CCCN1>>CSC1(C(C)=N)CCCN1,-23 ± 3,273 ± 3
C=C(N)C1(SC)CCCN1>>C=C(N)/C(=N/CCC)SC,31 ± 3,425 ± 3
CCONC#N.N=C1OC1(O)P>>CCONC(=N)PC1(O)OC1=N,-117 ± 4,196 ± 4
CC/C(=C/N)OC(C)=O>>CC=O.CCC(=O)C=N,103 ± 3,248 ± 3
CC/C(=C/N)OC(C)=O>>C=C=O.CCC(=O)CN,115 ± 3,264 ± 3
CC/C(=C/N)OC(C)=O>>C/C=C(\[O-])C=[NH2+].CC=O,186 ± 3,298 ± 3
CC/C(=C/N)OC(C)=O>>C.CCc1c[nH]c(=O)o1,-22 ± 3,353 ± 3
O=C1OC(=S)C12CO2>>O=C=C1CO1.O=C=S,73 ± 2,139 ± 2
O=C1OC(=S)C12CO2>>O=C=O.S=C=C1CO1,31 ± 2,151 ± 2
O=C1OC(=S)C12CO2>>C=[O+]C1=C([S-])OC1=O,128 ± 2,196 ± 3
CCC(CC)NOC#N>>CCC(=N)CC.N=C=O,-216 ± 3,74 ± 3
CCC(CC)NOC#N>>CCNC(CC)N=C=O,-241 ± 3,165 ± 3
CC(C)C=[N+]=[N-]>>C=C(C)C.N#N,-207 ± 2,130 ± 2
CC(C)C=[N+]=[N-]>>CC(C)C1N=N1,28 ± 2,180 ± 9
CC(C)C=[N+]=[N-]>>CC1C=NNC1,-57 ± 2,207 ± 2
CC(C)C=[N+]=[N-]>>CC(C)=CN=N,-2 ± 2,224 ± 2
CC(C)C=[N+]=[N-]>>C#[N+][NH-].C=CC,203 ± 2,269 ± 3